Loss of methanol: 12 computed examples (electronic energies, gas phase; products apart; closed-shell steps only)

(reaction energy, barrier; kJ/mol)
CON/C(NC[SiH2]C)=C(\C)Cl → C/C(Cl)=C1/NC[SiH](C)N1.CO: -248 ± 3, 155 ± 9
CO[C@@]1(C)N[C@H](O)CO1 → CC1=NC(O)CO1.CO: 37 ± 3, 193 ± 3
CCC(O)(CCOC)OC → CCC(=O)CCOC.CO: 42 ± 2, 193 ± 2
CC[C@@](F)(C=S)[C@H](N)OC → CCC(F)(C=N)C=S.CO: 73 ± 3, 235 ± 3
CO[C@@]1(N)OC[C@@]1(C)Cl → CC1(Cl)COC1=N.CO: 59 ± 3, 235 ± 3
CON(C)CC(C)Cl → C/N=C/C(C)Cl.CO: -74 ± 2, 243 ± 2
COC(N)(C=S)CO → CO.NC(=C=S)CO: 107 ± 2, 255 ± 2
CO[C@@]1(F)CN(C)C[C@H]1C → CC1CN(C)C=C1F.CO: 107 ± 3, 319 ± 3
CSCC(S)CO → CO.CSCC=S: 107 ± 2, 341 ± 2
COC(F)C(C)(C)O → CC(=O)C(C)F.CO: 58 ± 2, 344 ± 2
CO/C(C)=C(/O)CN → C=C=C(O)CN.CO: 139 ± 2, 346 ± 2
CO/C(C)=C/O/C=C(/C)O → C=C=CO/C=C(/C)O.CO: 143 ± 2, 375 ± 2